Computed reactant, transition state and product (gas phase, electronic energies; machine-learned potential, ±3 kJ/mol)

CC(Br)(CS)N1CO1 → C=O.CC1(Br)CSN1 (loss of formaldehyde)

Reactant (Å):
C -0.630 -0.568 1.249
C 0.547 -0.374 0.315
Br 2.166 -0.954 1.271
C 0.478 -1.234 -0.942
S -0.895 -0.808 -2.053
N 0.851 0.986 -0.138
C -0.226 1.924 -0.076
O 0.694 1.954 0.978
H -0.581 0.142 2.071
H -0.598 -1.575 1.658
H -1.566 -0.446 0.705
H 0.321 -2.271 -0.653
H 1.414 -1.168 -1.490
H -0.306 0.259 -2.606
H -1.221 1.582 0.178
H -0.165 2.738 -0.789

Transition state (Å), 141 kJ/mol above it:
C -0.646 -0.627 1.169
C 0.472 -0.452 0.168
Br 2.180 -0.680 1.109
C 0.410 -1.450 -0.987
S -0.574 -0.584 -2.256
N 0.465 0.869 -0.512
C -0.286 1.971 -0.015
O 0.908 2.123 0.659
H -0.595 0.128 1.950
H -0.542 -1.605 1.630
H -1.605 -0.575 0.654
H -0.066 -2.372 -0.665
H 1.403 -1.671 -1.368
H 0.414 0.680 -1.650
H -1.158 1.736 0.593
H -0.498 2.698 -0.800

Product (Å), at -73 kJ/mol:
C -0.320 -0.672 1.137
C 0.580 -0.752 -0.071
Br 2.442 -0.691 0.505
C 0.272 -1.930 -1.001
S -0.660 -0.752 -2.042
N 0.291 0.358 -1.025
C -0.668 2.767 0.369
O -0.188 2.775 1.476
H -0.133 0.246 1.689
H -0.154 -1.528 1.786
H -1.356 -0.678 0.794
H -0.314 -2.732 -0.558
H 1.145 -2.318 -1.519
H 1.144 0.554 -1.543
H -1.594 2.221 0.141
H -0.207 3.316 -0.465

Bond lengths, start to saddle to product (Å; atoms in order): S5–H14 1.34, 1.72, 2.28; N6–C7 1.43, 1.42, 2.94; N6–O8 1.49, 1.77, 3.51; S5–N6 3.15, 2.50, 1.78; N6–H14 2.82, 1.15, 1.02


BrCN1COO1 → C=O.O=NCBr (retro-[2+2] cycloaddition)

Reactant (Å):
Br -1.933 1.219 0.290
C -1.074 -0.329 -0.579
N 0.339 -0.449 -0.457
C 0.938 -0.081 0.819
O 1.337 1.204 0.325
O 1.004 0.704 -1.045
H -1.335 -0.253 -1.627
H -1.522 -1.205 -0.123
H 1.802 -0.703 1.048
H 0.242 -0.009 1.653

Transition state (Å), 46 kJ/mol above it:
Br -1.966 1.244 0.276
C -1.099 -0.298 -0.582
N 0.316 -0.373 -0.436
C 0.956 -0.061 0.825
O 1.284 1.306 0.521
O 1.032 0.477 -1.167
H -1.330 -0.228 -1.637
H -1.548 -1.174 -0.128
H 1.853 -0.666 0.944
H 0.296 -0.129 1.690

Product (Å), at -185 kJ/mol:
Br -3.162 0.263 -1.285
C -1.834 -0.922 -0.580
N -0.486 -0.342 -0.386
C 2.362 0.831 1.023
O 3.437 1.124 1.482
O -0.352 0.806 -0.702
H -1.707 -1.767 -1.253
H -2.150 -1.278 0.397
H 2.254 0.077 0.231
H 1.434 1.304 1.377

Changing bonds at start, saddle and product (Å; atoms numbered as listed): N3–C4 1.46, 1.45, 3.39; O5–O6 1.50, 1.90, 4.38


CN1CC(F)OC(=O)C1=O → CN(CC=O)C(=O)C(=O)F

Reactant (Å):
C 1.164 -1.260 -1.149
N 0.366 -0.269 -0.454
C 0.344 -0.296 0.989
C -0.969 0.235 1.496
F -1.974 -0.619 1.118
O -1.254 1.508 1.007
C -1.010 1.761 -0.317
O -1.326 2.807 -0.782
C -0.297 0.682 -1.155
O -0.331 0.757 -2.363
H 0.760 -2.256 -0.978
H 1.138 -1.033 -2.209
H 2.193 -1.224 -0.792
H 1.161 0.290 1.422
H 0.447 -1.327 1.325
H -0.988 0.315 2.579

Transition state (Å), 206 kJ/mol above it:
C 1.432 -1.034 -1.096
N 0.405 -0.256 -0.430
C 0.243 -0.469 0.989
C -0.632 0.583 1.607
F -2.106 0.038 0.692
O -0.592 1.761 1.177
C -1.469 1.317 -0.433
O -2.255 2.101 -0.715
C -0.406 0.517 -1.175
O -0.364 0.663 -2.376
H 1.211 -2.098 -1.017
H 1.462 -0.748 -2.141
H 2.398 -0.835 -0.632
H 1.225 -0.393 1.468
H -0.165 -1.460 1.191
H -0.962 0.387 2.629

Product (Å), at 53 kJ/mol:
C 1.547 -0.701 -0.973
N 0.223 -0.396 -0.446
C 0.022 -0.647 0.964
C -0.073 0.603 1.811
F -2.495 -0.066 0.126
O -0.120 1.714 1.353
C -1.916 0.864 -0.678
O -2.477 1.857 -0.956
C -0.551 0.424 -1.208
O -0.249 0.806 -2.318
H 1.825 -1.708 -0.669
H 1.515 -0.637 -2.053
H 2.287 0.009 -0.600
H 0.870 -1.228 1.326
H -0.869 -1.246 1.158
H -0.117 0.425 2.899

Bond lengths, start to saddle to product (Å; atoms in order): C4–F5 1.37, 1.82, 3.03; O6–C7 1.37, 1.89, 2.84; F5–C7 2.94, 1.82, 1.36